Addition, calculated reaction energy (gas phase, no zero-point energy; relative to separate molecules; closed-shell steps only)

reaction energy in kJ/mol
CC(=O)OC=O.c1ccncc1 → C=C(OC=O)OC1CC=CC=N1: 137 ± 4
Brc1ccco1.Oc1ccccc1 → OC1(c2ccoc2Br)C=CCC=C1: 46 ± 4
CS(=O)(=O)C=O.c1ccoc1 → CS(=O)(O)=COc1ccco1: 165 ± 3
C[Si](C)(C)C=O.[SiH4] → C[Si](C)(C)CO[SiH3]: -194 ± 2
C#[N+][O-].[SiH3]c1ccco1 → [O-][N+]#CC1([SiH3])C=CCO1: 3 ± 3
C1=CCC=C1.C=O → O=CC1CC=CC1: -112 ± 1
CC(=O)NC=O.CN → CNC(C)(O)NC=O: -22 ± 2
O=Cc1ccco1.c1c[nH]cn1 → O=CC1(c2c[nH]cn2)C=CCO1: -9 ± 4
NO.O=Cc1ccc(F)cc1 → NOC1CC(F)=CC=C1C=O: 55 ± 3
C#[N+][O-].O=Cc1ccco1 → [O-][N+]#CC1C=CO/C1=C/O: 24 ± 3